Calculated reactions (electronic energies, gas phase; relative to separate molecules; from a machine-learned potential, ±0.6 kcal/mol)

reaction, barrier (kcal/mol)
CC(=O)OC1=CC(=O)OC1=O.O=[O+][O-]>>CC(=O)O[C@]12OOO[C@H]1C(=O)OC2=O,8.3